Calculated reaction energies (gas phase, no zero-point energy; products apart; machine-learned potential, ±0.014 eV)

reactant: CC(=O)C1=C(C)CO1
product: C=C(C)C(=O)C(C)=O
reaction energy: -0.98 eV

reactant: CC(=O)C1=C(C)CO1
product: C=O.CC#CC(C)=O
reaction energy: 0.94 eV

reactant: CC(=O)C1=C(C)CO1
product: C=C1O/C1=C(\C)CO
reaction energy: 1.32 eV